Calculated relative energies of isomers, kcal/mol (gas phase, no zero-point energy; best shapes found; machine-learned potential, ±0.8 kcal/mol)

CC1(C)C(=N)[C@H](N)C[C@]1(C)N  0.0
CC(C)(N)C(C)(C)C(=N)C=N  15.1
CC(C)(N)C(C)(C)C(N)=C=N  28.4